Calculated reactions, lowest barriers found (electronic energies, gas phase; reactants and products apart; closed-shell steps only)

Start: S=C1OCOC2(CCSS2)S1
1. C=O.O=C=S.S=C1CCSS1; reaction energy 3 ± 1 kcal/mol   barrier 40 ± 1 kcal/mol
2. S=C1OCO/C(=C\CSS)S1; reaction energy 14 ± 1 kcal/mol   barrier 55 ± 2 kcal/mol
3. S=C1OCO/C(=C/CSS)S1; reaction energy 14 ± 1 kcal/mol   barrier 57 ± 2 kcal/mol
4. C=CC1(SS)OCOC(=S)S1; reaction energy 17 ± 1 kcal/mol   barrier 71 ± 2 kcal/mol

* * *

Start: CBN.C[C@H]1CO[C@@H]1S
1. CB(N)OC(S)C(C)C; reaction energy -68 ± 1 kcal/mol   barrier 57 ± 1 kcal/mol

* * *

Start: C[C@H](CN)ON1S[C@H]1O
1. CC(CN)O/[N+]([S-])=C/O; reaction energy -8 ± 1 kcal/mol   barrier 24 ± 1 kcal/mol
2. CC(=O)CN.O/C=N/S; reaction energy -37 ± 1 kcal/mol   barrier 32 ± 1 kcal/mol
3. CC(CN)ON(S)C=O; reaction energy -12 ± 1 kcal/mol   barrier 39 ± 1 kcal/mol
4. CC(CN)O[NH+]([S-])C=O; reaction energy 6 ± 1 kcal/mol   barrier 47 ± 1 kcal/mol
5. C=CCN.OC1SN1O; reaction energy 23 ± 1 kcal/mol   barrier 62 ± 1 kcal/mol

* * *

Start: NCCCBr.O=C(F)CC=S
1. O=C(F)CC([S-])[NH2+]CCCBr; reaction energy -7 ± 1 kcal/mol   barrier 6 ± 1 kcal/mol
2. F.O=C(CC=S)NCCCBr; reaction energy -15 ± 1 kcal/mol   barrier 19 ± 1 kcal/mol